Easiest reactions found, calculated (gas phase, no zero-point energy; relative to separate molecules; ±0.8 kcal/mol)

{
  "reactant": "C1NCOCO1.CNC1CO1",
  "reactions_kcal_mol": [
    {
      "product": "CNC(O)CN1COCOC1",
      "barrier": 52.4,
      "reaction_energy": -30.2
    }
  ]
}